Calculated reactions and barriers (gas phase, no zero-point energy; reactants and products apart)

C/[CH:1]=C/[CH:2]1C[CH:3]=C2C[N:4]21>>C[C@@H:1]1C=[CH:2]C[C@@H:3]1C1=[N:4]C1
broken C2-N4; formed C1-C3
activation energy 1.30 ± 0.03 eV, ΔE = -1.33 ± 0.03 eV

C/[CH:1]=C/[CH:2]1CC=C2[CH2:3][N:4]21>>C[CH2:1]/C=[CH:2]\C/C=C1[CH:3]=[N:4]/1
broken C2-N4, C3-H5; formed C1-H5
activation energy 2.10 ± 0.03 eV, ΔE = 0.05 ± 0.03 eV

C/[CH:1]=C/[CH:2]1CC=C2[CH2:3][N:4]21>>C[CH2:1]/C=[CH:2]/C/C=C1[CH:3]=[N:4]/1
broken C2-N4, C3-H5; formed C1-H5
activation energy 2.50 ± 0.03 eV, ΔE = -0.01 ± 0.03 eV

C/C=C/C1CC=[C:1]2[CH2:2][N:3]12>>C/C=C/C1CC=[CH:1][CH:2]=[N:3]1
broken C1-N3, C2-H4; formed C1-H4
activation energy 2.66 ± 0.09 eV, ΔE = -2.18 ± 0.03 eV

C/C=C/C1CC=[C:1]2[CH2:2][N:3]12>>C/C=C/C1CC=[C:1]=[CH:2][NH:3]1
broken C1-N3, C2-H4; formed N3-H4
activation energy 2.96 ± 0.09 eV, ΔE = -0.37 ± 0.03 eV

C/C=C/C1[CH2:1]C=C2[CH2:2][N:3]21>>C/C=C/C1[CH:1]=CC([CH3:2])=[N:3]1
broken C1-H4, C2-N3; formed C2-H4
activation energy 3.58 ± 0.03 eV, ΔE = -2.49 ± 0.03 eV

* * *

CC(=[CH2:1])[CH2:2][CH:3](F)N=[C:4]=O>>CC([CH2:1][C:4](=O)/N=[CH:3]\F)=[CH2:2]
broken C2-C3; formed C1-C4
activation energy 1.52 ± 0.03 eV, ΔE = 0.45 ± 0.03 eV

O=[C:4]=[N:3]C(F)CC(=[CH2:1])[CH3:2]>>O=[C:4]1[CH2:1]C(=[CH2:2])CC(F)[NH:3]1
broken C2-H5; formed C1-C4, N3-H5
activation energy 2.55 ± 0.03 eV, ΔE = -0.65 ± 0.03 eV

C=C(C)[CH2:1][CH:2](F)[N:3]=C=[O:4]>>C(#[N:3])[OH:4].C=C(C)/[CH:1]=[CH:2]/F
broken C1-H5, C2-N3; formed O4-H5
activation energy 2.76 ± 0.03 eV, ΔE = 1.88 ± 0.03 eV

CC(=[CH2:1])[CH2:2]C(F)[N:3]=[C:4]=O>>CC1=[CH:2]C(F)[NH:3][C:4](=O)[CH2:1]1
broken C2-H5; formed C1-C4, N3-H5
activation energy 3.07 ± 0.03 eV, ΔE = -0.74 ± 0.03 eV

CC(CC(F)[N:2]=[C:3]=O)=[CH2:1]>>CC1=[CH:1][C:3](=O)[NH:2]C(F)C1
broken C1-H4; formed C1-C3, N2-H4
activation energy 3.36 ± 0.03 eV, ΔE = -0.89 ± 0.03 eV

O=[C:4]=[N:3]C(F)CC(=[CH2:1])[CH3:2]>>O=[CH:4][N:3]1C(F)CC(=[CH2:2])[CH2:1]1
broken C2-H5; formed C1-N3, C4-H5
activation energy 3.52 ± 0.03 eV, ΔE = -0.12 ± 0.03 eV

* * *

C/[C:3](N)=[C:4](/C)N.ClC1C[C:1]12C=[CH:2]2>>C[C@@:3]1(N)[CH:2](/C=[C:1]2/C[C@@H]2Cl)[C@@:4]1(C)N
broken C1-C2; formed C2-C3, C2-C4
activation energy 1.71 ± 0.04 eV, ΔE = -2.04 ± 0.04 eV

* * *

C=C1CNC[C:1](=[NH:2])[CH:3]1[OH:4]>>C=C(CNC[C:1][NH2:2])[CH:3]=[O:4]
broken C1-C3, O4-H5; formed N2-H5
activation energy 2.36 ± 0.03 eV, ΔE = 1.98 ± 0.03 eV

C=C1C(O)C(=[NH:4])[CH2:3][NH:2][CH2:1]1>>C=C(C(O)C(=[CH2:3])[NH2:4])[CH:1]=[NH:2]
broken C1-H5, N2-C3; formed N4-H5
activation energy 3.25 ± 0.03 eV, ΔE = 0.44 ± 0.03 eV

N=C1C[NH:3]C[C:2](=[CH2:1])C1O>>N=C1C[N:3]2C[C@:2]2([CH3:1])[C@@H]1O
broken N3-H4; formed C1-H4, C2-N3
activation energy 3.53 ± 0.03 eV, ΔE = 0.44 ± 0.03 eV

C=[C:1]1CNCC(=N)[CH:2]1[OH:3]>>C=[CH:1]CNCC(=N)[CH:2]=[O:3]
broken C1-C2, O3-H4; formed C1-H4
activation energy 4.34 ± 0.03 eV, ΔE = 0.64 ± 0.03 eV

* * *

C/[C:1]([PH2:2])=[C:3]1/C=CCC1>>C[C@@H:1]1[PH:2][C@@:3]12C=CCC2
broken P2-H4; formed C1-H4, P2-C3
activation energy 1.99 ± 0.09 eV, ΔE = 0.07 ± 0.03 eV

* * *

C=C(B(C)[OH:1])[C:2](OC)=C(N)[NH2:3]>>C=C(B(C)[OH:1])[CH:2](OC)C(N)=[NH:3]
broken O1-H4, N3-H5; formed O1-H5, C2-H4
activation energy 1.64 ± 0.03 eV, ΔE = -0.15 ± 0.03 eV

COC(=C(N)[NH2:2])C(B(C)O)=[CH2:1]>>CO/C(C(N)=[NH:2])=C(\B(C)O)[CH3:1]
broken N2-H3; formed C1-H3
activation energy 1.77 ± 0.04 eV, ΔE = -0.34 ± 0.03 eV

COC(=C(N)[NH2:3])C(B(C)[OH:2])=[CH2:1]>>CO/C(C(N)=[NH:3])=C(/B(C)[OH:2])[CH3:1]
broken O2-H4, N3-H5; formed C1-H4, O2-H5
activation energy 2.00 ± 0.04 eV, ΔE = -0.41 ± 0.03 eV

* * *

C[CH:1]([CH3:2])[O:3]/C=[CH:4]\Cl>>C[CH:1]=[CH2:2].Cl[CH2:4]C=[O:3]
broken C1-O3, C2-H5; formed C4-H5
activation energy 2.09 ± 0.02 eV, ΔE = 0.50 ± 0.02 eV

CC(C)O/[CH:1]=[CH:2]\Cl>>CC(C)O[C:1][CH2:2]Cl
broken C1-H3; formed C2-H3
activation energy 2.65 ± 0.02 eV, ΔE = 1.61 ± 0.02 eV

C[CH:2]([CH3:1])[O:3]/C=C\Cl>>C[CH:2]=[CH2:1].Cl/C=C\[OH:3]
broken C1-H4, C2-O3; formed O3-H4
activation energy 2.68 ± 0.02 eV, ΔE = 0.67 ± 0.02 eV

C[CH:1](C)O/C=[CH:2]\Cl>>C[C:1](C)=[O+][CH-][CH2:2]Cl
broken C1-H3; formed C2-H3
activation energy 3.00 ± 0.03 eV, ΔE = 1.79 ± 0.02 eV

C[CH:1]([CH3:2])[O:3]/[CH:4]=C\Cl>>C[CH:1]=[O:3].Cl/C=[CH:4]\[CH3:2]
broken C1-C2, O3-C4; formed C2-C4
activation energy 4.39 ± 0.09 eV, ΔE = 0.28 ± 0.02 eV

* * *

C[C:1]1(C#N)[BH-:2]2[CH:3]1[NH2+:4]2>>C/[C:1](C#N)=[CH:3]\[BH:2][NH2:4]
broken C1-B2, C3-N4
activation energy 0.92 ± 0.02 eV, ΔE = -2.16 ± 0.02 eV

CC1(C#N)[BH-:1]2[CH:2]1[NH2+:3]2>>CC1(C#N)[BH:1][NH:3][CH2:2]1
broken B1-C2, N3-H4; formed C2-H4
activation energy 1.95 ± 0.02 eV, ΔE = -1.45 ± 0.02 eV